Isomers by computed energy, kcal/mol (gas phase, electronic energies; best shapes found; from a machine-learned potential, ±0.6 kcal/mol)

O=C1OC(CS)C(=O)S1  0.0
O=C1OC(C(=O)S)CS1  0.6
O=C1SCC(O)C(=O)S1  5.8
O=C1S[C@@]2(O)O[C@@H]1CS2  14.5
O=C1OC(=S)C(O)CS1  15.6
CSC(=O)SC(=O)C=O  22.2
O=C=C(O)CSC(=O)S  39.9

O=C(O)C(S)CO  0.0
OCC(S)=C(O)O  21.0
O/C=C(/S)C(O)O  22.3
OCC(=S)C(O)O  24.7
O/C=C(/CO)SO  38.0
OC(O)C1(S)CO1  38.4

CCC(C)(CCC=O)SC  0.0
CC[C@@H](C)[C@H](C)SCC=O  0.7
CCC(C)(CC)SCC=O  0.8
CCC(C)(CC)S/C=C\O  2.3
CCC(C)(CC)S/C=C/O  7.8

CC(O)CC1=N/C(=C\O)OC1  0.0
C=C(CC(C)O)N=C=C(O)O  30.4
C[C@@H](O)C[C@]1(N=C=CO)CO1  42.2
CC(O)C/C(CO)=N/C#CO  42.7
C[C@@H](O)C[C@H]1COC(O)=C=N1  44.4